Computed reactions, easiest found (electronic energies, gas phase; products apart, ions in contact; closed-shell steps only; from a machine-learned potential)

reaction, reaction energy, barrier (kcal/mol)
COCC1(C)OCCO1 -> C=C(COC)OCCO | 13.9 ± 0.4 | 68.0 ± 0.4
COCC1(C)OCCO1 -> CO/C=C(\C)OCCO | 15.7 ± 0.4 | 68.2 ± 0.4
COCC1(C)OCCO1 -> C=COC(C)(O)COC | 5.9 ± 0.4 | 83.3 ± 0.4
COCC1(C)OCCO1 -> CC1=[O+][CH-]CO1.COC | 72.0 ± 0.4 | 95.4 ± 0.4
COCC1(C)OCCO1 -> CCC1(CO)OCCO1 | -12.0 ± 0.4 | 112.3 ± 2.0
CC(=O)CC(C)[O-] -> C=C([O-])CC(C)O | -10.5 ± 0.3 | 6.2 ± 0.3
CC(=O)CC(C)[O-] -> C=C(C)[O-].CC=O | 3.8 ± 0.3 | 10.2 ± 0.3
CC(=O)CC(C)[O-] -> C/C([O-])=C\C(C)O | -3.2 ± 0.3 | 27.2 ± 0.3
CC(=O)CC(C)[O-] -> C=CC.CC(=O)[O-] | -17.8 ± 0.3 | 32.7 ± 0.3
CC(=O)CC(C)[O-] -> CC(C)([O-])CC=O | 4.4 ± 0.3 | 36.0 ± 0.3
CC(=O)CC(C)[O-] -> [CH2-]C(O)CC(C)=O | 28.7 ± 0.3 | 44.4 ± 0.3